Computed reactions and their energies (gas phase, electronic energies; reactants and products apart; closed-shell steps only; from a machine-learned potential, ±0.7 kcal/mol)

reaction, reaction energy (kcal/mol)
NNC(=O)F.S=C1CC=CS1>>N/N=C(/F)OC1CCC(=S)S1  7.9
NNC(=O)F.S=C1CC=CS1>>N/N=C(/F)OC1CSC(=S)C1  7.2
NNC(=O)F.S=C1CC=CS1>>NN(C(=O)F)C1CSC(=S)C1  -17.3
NNC(=O)F.S=C1CC=CS1>>NNC(=O)[C@H]1SC(=S)C[C@H]1F  -13.6
N#C[C@]1(N)CC[C@H]([SiH3])O1>>N#CC(=N)CCC(O)[SiH3]  9.5
N#C[C@]1(N)CC[C@H]([SiH3])O1>>N#CC1(N)CCC[SiH2]O1  -43.8
N#C[C@]1(N)CC[C@H]([SiH3])O1>>N.N#CC1=CCC([SiH3])O1  18.2
N#C[C@]1(N)CC[C@H]([SiH3])O1>>N#CC(N)(O)C/C=C/[SiH3]  5.0
N#C[C@]1(N)CC[C@H]([SiH3])O1>>N[C@@]12[C]N[SiH2][C@@H](CC1)O2  17.6
C=NSC(=N)C1(C)C=CO1>>C=NSC(=N)/C(C)=C\C=O  -22.3
C=NSC(=N)C1(C)C=CO1>>C=NSC(=N)/C(C)=C/C=O  -24.3
C=NSC(=N)C1(C)C=CO1>>C#N.CC1(C(N)=S)C=CO1  -13.0
C=NSC(=N)C1(C)C=CO1>>C=NSC#N.CC1=CCO1  19.5